[2+1] cycloaddition: 4 computed examples (gas phase, no zero-point energy; relative to separate molecules)

reaction energy, barrier in eV
C=[N+]=[N-].N#CC(N)=O>>C=NN1OC1(N)C#N  1.70 ± 0.03  1.82 ± 0.03
C=CCC#N.CN=[N+]=[N-]>>C/N=N/N1CC1CC#N  0.15 ± 0.03  1.52 ± 0.03
N#CC1(F)NO1.NC1=C=CN=C1>>NC1=CN=C[C@]12N=C2[C@]1(F)NO1  -2.39 ± 0.09  0.28 ± 0.09
C=C=C1ON1C.O=C1SOC([O-])=C=[S+]1>>C=C1[C@]2(SC(=O)SOC2=O)[C@]12ON2C  -3.29 ± 0.04  0.06 ± 0.04